Isomers, calculated energies in kJ/mol (gas phase, electronic energies; best shapes found; machine-learned potential)

CSC(SN)C(C)=O  0
CS[C@H]1SN[C@@]1(C)O  49 ± 2
C/[S+]=C/C(C)(O)N[S-]  141 ± 9

O=CC(CO)CF  0
C=C(CO)C(O)F  4 ± 2
O/C=C(\CO)CF  18 ± 2
OCC(=CF)CO  45 ± 2
OCC1(CF)CO1  83 ± 2

C[SiH](C)C1=CSCCO1  0
C[SiH](C)/C(=C/S)CC=O  11 ± 3
C=CO/C(=C\S)[SiH](C)C  84 ± 3
C[SiH](C)[C@]12O[C@H]1C[C@H]2S  127 ± 3

O=C=Nc1ccccc1  0
N#COc1ccccc1  118 ± 3
N#CC1C=CC=CC1=O  136 ± 3